Isomers, calculated energies in kcal/mol (gas phase, no zero-point energy; best shapes found)

| isomer | energy |
|---|---|
| O/C(CCl)=[O+]\CCF | 0.0 |
| C/C=[O+]/C(O)(F)CCl | 5.6 ± 0.6 |
| O=C(CCl)[OH+]CCF | 20.0 ± 0.6 |
| OC([CH+]Cl)OCCF | 57.2 ± 0.6 |

---

| isomer | energy |
|---|---|
| CC/C=N/C(C)F | 0.0 |
| C=CCNC(C)F | 7.3 ± 0.5 |
| CC(F)NC1CC1 | 11.9 ± 0.5 |

---

| isomer | energy |
|---|---|
| O=CC#[N+][O-] | 0.0 |
| N#CC1OO1 | 22.4 ± 0.4 |
| N#C/C=[O+]\[O-] | 45.3 ± 0.3 |
| N#C[C][OH+][O-] | 116.5 ± 0.4 |

---

| isomer | energy |
|---|---|
| N=CC(=O)F | 0.0 |
| OC1(F)C=N1 | 38.0 ± 0.3 |
| N=C=C(O)F | 41.2 ± 0.4 |

---

| isomer | energy |
|---|---|
| C=C(C(O)O)C(F)Br | 0.0 |
| O/C=C(\CO)C(F)Br | 1.5 ± 0.6 |
| OC/C(=C/F)C(O)Br | 6.2 ± 0.6 |
| OC[C@@]1([C@@H](F)Br)CO1 | 17.3 ± 0.6 |
| OC[C@@]1([C@H](F)Br)CO1 | 18.0 ± 0.6 |

---

| isomer | energy |
|---|---|
| ClC1OO1 | 0.0 |
| [O-]/[O+]=C/Cl | 29.7 ± 0.3 |
| OO[C]Cl | 30.4 ± 0.3 |

---

| isomer | energy |
|---|---|
| OOC1CC2=CC=CC=C21 | 0.0 |
| [O-]/[O+]=C/Cc1ccccc1 | 14.1 ± 0.4 |
| C1=C[C@@H]2OO[C@H]3C[C@@]23C=C1 | 18.4 ± 0.4 |
| [O-][OH+]/C=C\c1ccccc1 | 33.4 ± 0.4 |

---

| isomer | energy |
|---|---|
| CC1=N[C@@H]2CCC[C@@H]2O1 | 0.0 |
| CC(=O)NC1C=CCC1 | 3.1 ± 0.6 |
| CC1=N[C@@H]2CC[C@@H](C2)O1 | 5.2 ± 0.7 |
| C=CC/C=C\NC(C)=O | 18.5 ± 0.6 |
| CC/C=C\C=N\C(C)=O | 21.8 ± 0.6 |
| C=CCC/C=N/C(C)=O | 26.1 ± 0.6 |

---

| isomer | energy |
|---|---|
| CC(=O)C1=CCCC1 | 0.0 |
| O=CC=C1CCCC1 | 6.6 ± 0.3 |
| OC/C=C1/C=CCC1 | 16.9 ± 0.3 |
| OC/C=C1\C=CCC1 | 17.4 ± 0.3 |
| C1=C(C2CO2)CCC1 | 31.3 ± 0.3 |
| C=[O+][CH-]C1=CCCC1 | 67.8 ± 0.3 |

---

| isomer | energy |
|---|---|
| CS(=O)C1CCC=C1C=O | 0.0 |
| CS(=O)C1CC=C/C1=C\O | 8.5 ± 0.7 |
| C[S+](O)[C-]1CCC=C1C=O | 25.9 ± 0.7 |
| [CH2-][S+]1OC(O)C2=CCCC21 | 27.9 ± 0.7 |
| [CH2-][S+](O)C1CCC=C1C=O | 29.8 ± 0.7 |
| C[S+]1OC(O)C2=CCC[C-]21 | 46.9 ± 0.7 |
| CS(=O)#CCC/C=C/C=O | 70.5 ± 0.7 |